Computed reactions and their energies (electronic energies, gas phase; relative to separate molecules; closed-shell steps only; ±0.6 kcal/mol)

COC(=O)CO[C:1](=O)[O:2]C.CO[CH:4]=[CH2:3]>>COC(=O)CO[C:1](=O)[CH2:3][CH:4](OC)[O:2]C
broken C1–O2; formed C1–C3, O2–C4
reaction energy -15 kcal/mol

COC(=O)COC(=O)[O:1][CH3:2].CO[CH:4]=[CH2:3]>>COC(=O)COC(=O)[O:1][CH:4](OC)[CH2:3][CH3:2]
broken O1–C2; formed O1–C4, C2–C3
reaction energy -30 kcal/mol

COC(=O)OC[SH:1].CO[CH:3]=[CH2:2]>>COC(=O)OC[S:1][CH2:2][CH2:3]OC
broken S1–H4; formed S1–C2, H4–C3
reaction energy -18 kcal/mol